Calculated relative energies of isomers, kcal/mol (gas phase, electronic energies; best shapes found; ±0.6 kcal/mol)

| isomer | energy |
|---|---|
| CCC(=C=N/N=C/OC)CC | 0 |
| CCC(CC)=C1N=NC1OC | 8 |
| CCC(CC)C1=NN=C1OC | 16 |

---

| isomer | energy |
|---|---|
| O=C(Br)/C=C1\CCC[SiH2]1 | 0 |
| O=C1[SiH2]CCCC=C1Br | 15 |
| O=C=C(Br)C1CCC[SiH2]1 | 17 |
| O=C[C@@]1(Br)[C@@H]2CCC[Si@@H]21 | 20 |
| C=CC[SiH2]/C=C(\Br)C=O | 26 |

---

| isomer | energy |
|---|---|
| CC1=NO[C@@H](N)C[C@H]1C | 0 |
| C/C(=N/O)C(C)CC=N | 11 |
| C/C(=N/O)C(C)/C=C/N | 13 |
| C[C@H](CC=N)[C@H](C)N=O | 30 |
| C[C@H](/C=C/N)[C@H](C)N=O | 30 |

---

| isomer | energy |
|---|---|
| O=CC1CCP(F)C1=O | 0 |
| O=C(F)C1CCPC1=O | 5 |
| O=C(F)C1=C(O)PCC1 | 5 |
| O=C(F)C1CCP=C1O | 9 |
| O=C=PCCCC(=O)F | 11 |
| O=C1PCC/C1=C(/O)F | 11 |
| C=PC(=O)C(C)C(=O)F | 25 |
| O=C=PCC/C=C(\O)F | 33 |

---

| isomer | energy |
|---|---|
| CSC1=CN=CCC1 | 0 |
| CSC1=CCCN=C1 | 3 |
| CSC1=CNCC=C1 | 4 |
| CS[C@@H]1[C@H]2CC=N[C@H]21 | 12 |
| C=C/C(=C\N=C)SC | 22 |
| CSC1=CCC=[NH+][CH-]1 | 25 |
| C=[S+][C-]1C=NCCC1 | 29 |

---

| isomer | energy |
|---|---|
| CCCC(C)(O)C=N | 0 |
| CCC(C)(C=N)CO | 3 |
| CC[C@@]1(C)CO[C@H]1N | 10 |

---

| isomer | energy |
|---|---|
| CC/C(C=O)=C(\C)CNC#N | 0 |
| CC/C(=C(\C)C=N)C(O)C#N | 1 |
| CCC1=C(C)CNOC1C#N | 29 |
| CC/C(C=C=N)=C(\C)CN=O | 63 |
| CCC1=C(C)CN2N[C]C1O2 | 79 |

---

| isomer | energy |
|---|---|
| C/C=C1/CSC/C1=N\O | 0 |
| C=C/C(CS)=C(\C)N=O | 29 |
| C=C(N=O)C1(CC)CS1 | 33 |
| C=C(N=O)/C(=C\C)CS | 35 |

---

| isomer | energy |
|---|---|
| C=C(C)C(C)(NCC)OC | 0 |
| C=C(C)C(C)(CC)NOC | 28 |
| CC[C@@]1(C)[C@H](C)CN1OC | 30 |

---

| isomer | energy |
|---|---|
| C[C@@H]1[C@H](S)[C@@H](C)N2C[C@H](C)[C@@H]12 | 0 |
| C/C=C(S)/C(C)=C/C(C)CN | 4 |
| C/C=C(\S)[C@@H](C)[C@H]1NC[C@@H]1C | 10 |